Computed activation energies (electronic energies, gas phase; closed-shell steps only; from a machine-learned potential, ±3 kJ/mol)

CC(CN)([C:2](C)=[CH2:1])[NH2:3] → CC1(CN)[C:2](C)([CH3:1])[NH:3]1 (rearrangement): broken N3–H4; formed C1–H4, C2–N3; barrier 323 kJ/mol

C=C(C)[C:1](C)(N)[CH2:2][NH2:3] → C=C(C)[CH:1](C)N.[CH2:2]=[NH:3] (fragmentation): broken C1–C2, N3–H4; formed C1–H4; barrier 411 kJ/mol

C=[C:1](C)[C:2](C)(CN)[NH2:3] → C=[CH:1]C.C[C:2](CN)=[NH:3] (loss of propene): broken C1–C2, N3–H4; formed C1–H4; barrier 417 kJ/mol

* * *

C/[N:4]=C/[O:3][CH:2]=[CH2:1] → C[NH:4]C=[O:3].[CH:1]#[CH:2] (loss of acetylene): broken C1–H5, C2–O3; formed N4–H5; barrier 219 kJ/mol

* * *

C[C@@H:1]1[C:2](=O)[C@:3]1(C)C#N → C/[CH:1]=[C:3](/C)C#N.[O+]#[C-:2] (retro-[2+1] cycloaddition): broken C1–C2, C2–C3; barrier 103 kJ/mol

C[C@:4]1(C#N)C(=[O:3])[C@H:2]1[CH3:1] → C/[C:4](C#N)=C(\[CH:2]=[CH2:1])[OH:3] (rearrangement): broken C1–H5, C2–C4; formed O3–H5; barrier 168 kJ/mol

C[C@:3]1(C#[N:4])C(=O)[C@H:2]1[CH3:1] → C[C:3](=C=[NH:4])C(=O)[CH:2]=[CH2:1] (rearrangement): broken C1–H5, C2–C3; formed N4–H5; barrier 182 kJ/mol

* * *

COC(C)(NN)C([NH2:1])=[O:2] → COC(C)(NN)C(=[NH:1])[OH:2] ([1,3] hydrogen shift): broken N1–H3; formed O2–H3; barrier 212 kJ/mol

C[O:1][C:2](C)(C(N)=O)[NH:3]N → C/[C:2](C(N)=O)=[N:3]\N.C[OH:1] (loss of methanol): broken O1–C2, N3–H4; formed O1–H4; barrier 224 kJ/mol

C[O:1][C:2](C)(C(N)=O)[NH:3]N → C/[C:2](C(N)=O)=[N:3]/N.C[OH:1] (loss of methanol): broken O1–C2, N3–H4; formed O1–H4; barrier 236 kJ/mol

COC(C)(N[NH2:1])[C:2](N)=[O:3] → CO[C@]1(C)N[NH:1][C@@:2]1(N)[OH:3] (rearrangement): broken N1–H4; formed N1–C2, O3–H4; barrier 269 kJ/mol

C[C:3](NN)(C(N)=[O:4])[O:2][CH3:1] → C/[C:3](NN)=C(/N)[OH:4].[CH2:1]=[O:2] (loss of formaldehyde): broken C1–H5, O2–C3; formed O4–H5; barrier 273 kJ/mol

CO[C:1](C)(NN)[C:2](=O)[NH2:3] → CO[CH:1](C)NN.O=[C:2]=[NH:3] (loss of isocyanic acid): broken C1–C2, N3–H4; formed C1–H4; barrier 407 kJ/mol